Isomers by computed energy, kcal/mol (gas phase, electronic energies; best shapes found; machine-learned potential, ±0.7 kcal/mol)

COC[C@@H]1CC[C@@H]1[N+](=O)[O-] < COC[C@@H]1CC[C@@H]1ON=O < COCC1CCC=[N+]([O-])O1 < COCC1C=[N+]([O-])OCC1 < COC/C=C/C/C=[N+](/[O-])O
0.0, 3.3, 3.5, 4.9, 13.9